Calculated reactions, lowest barriers found (gas phase, no zero-point energy; closed-shell steps only)

Start: O=C1CCCC1=S

| product | reaction energy (eV) | barrier (eV) |
|---|---|---|
| O=C1CCC=C1S | -0.42 ± 0.02 | 2.39 ± 0.02 |
| OC1=CCCC1=S | -0.23 ± 0.02 | 3.19 ± 0.02 |
| C=CCC(=S)C=O | +0.88 ± 0.02 | 3.38 ± 0.09 |